Calculated relative energies of isomers, kcal/mol (gas phase, no zero-point energy; best shapes found; from a machine-learned potential)

CC(NC=N)C(=O)N=O < C[C@@H]1N[C@@H]2[N-]OC1=[NH+]O2 < C[C@@H]1N[C@@H]2NOC1=NO2
0.0, 78.1 ± 2.1, 80.0 ± 2.1

C=CC(=C)/C=C/CC < C/C=C\C#CCCC < C=CCC#CCCC < C=C1/C(=C\CC)C1C < CCC=C=C1CC1C
0.0, 9.3 ± 0.3, 14.8 ± 0.3, 26.4 ± 0.3, 29.5 ± 0.3

C=CC(=O)C(Br)C=O < O=CC(Br)=C=CCO < O=CC(Br)C1=CCO1 < O[C@@H]1[C@@H](Br)[C@]12C=CO2
0.0, 23.8 ± 0.6, 26.1 ± 0.6, 50.6 ± 0.6

CO/C(C)=C/C(C)=S < C=C(CC(C)=S)OC < C=C(/C=C(/C)S)OC < COC1=CC(C)(S)C1 < CO[C@@H]1C[C@H]1C(C)=S
0.0, 4.0 ± 0.6, 4.2 ± 0.6, 13.1 ± 0.6, 13.4 ± 0.6